C=C(C)C=C=O with 11 partners: lowest calculated barriers found (gas phase, electronic energies; relative to separate molecules; closed-shell steps only)

- pyrrole → CC1=CC(=O)[C@@H]2NC=C[C@@H]2C1 (barrier 25.5 ± 0.8 kcal/mol, reaction energy -26.8 ± 0.8 kcal/mol)
- methyl azide → C=C(C)C1N=NN(C)C1=O (barrier 21.0 ± 0.7 kcal/mol, reaction energy -41.6 ± 0.7 kcal/mol)
- ammonia → C=C(C)/C=C(/N)O (barrier 24.4 ± 0.5 kcal/mol, reaction energy -12.9 ± 0.5 kcal/mol)
- silane → C/C(=C/C=O)C[SiH3] (barrier 27.7 ± 0.5 kcal/mol, reaction energy -31.0 ± 0.5 kcal/mol)
- methyl vinyl ether → C=C(C=C=O)CC(C)OC (barrier 39.9 ± 0.4 kcal/mol, reaction energy -20.8 ± 0.4 kcal/mol)
- vinyl alcohol → CC1=CC(=O)CC(O)C1 (barrier 21.8 ± 0.4 kcal/mol, reaction energy -50.1 ± 0.4 kcal/mol)
- hydrogen cyanide → CC1=CC(=O)N=CC1 (barrier 24.6 ± 0.6 kcal/mol, reaction energy -36.4 ± 0.6 kcal/mol)
- ozone → CC1(C=C=O)COOO1 (barrier 2.6 ± 0.7 kcal/mol, reaction energy -53.3 ± 0.6 kcal/mol)
- trimethylphosphine → CC(C)=CC(=O)CP(C)C (barrier 56.3 ± 0.7 kcal/mol, reaction energy -27.9 ± 0.7 kcal/mol)
- 2-methoxybutadiene → C=CC1(OC)CC(=O)C=C(C)C1 (barrier 23.6 ± 0.5 kcal/mol, reaction energy -44.7 ± 0.5 kcal/mol)
- formonitrile oxide → CC1(C=C=O)CC=NO1 (barrier 12.7 ± 0.6 kcal/mol, reaction energy -43.1 ± 0.6 kcal/mol)